Lowest calculated barriers found (gas phase, electronic energies; from a machine-learned potential, ±0.5 kcal/mol)

Start: FC12C[NH+]=P3=[PH]1[BH-]32
- FC1=P2=P(=[NH+]C1)[BH2-]2: Ea = 22.0 kcal/mol, ΔE 14.2 kcal/mol
- FC1=C[NH+]=P2=[PH2][BH-]12: Ea = 37.1 kcal/mol, ΔE 0.4 kcal/mol